Computed activation energies (gas phase, electronic energies; relative to separate molecules; ±9 kJ/mol)

ONC/N=C\F.S=N[C@H]1[C@@H]2O[C@H]12
1. ON/C=N/[C@H](F)SN[C@H]1[C@@H]2O[C@H]12; activation energy 79 kJ/mol